Computed activation energies (electronic energies, gas phase; relative to separate molecules; ±3 kJ/mol)

reactant: FB(F)F.O=S(=O)(Cl)CF
product: FB(F)Cl.O=S(=O)(F)CF
barrier: 198 kJ/mol

reactant: FB(F)F.O=S(=O)(Cl)CF
product: F.O=S(=O)(Cl)C(F)B(F)F
barrier: 305 kJ/mol